Calculated relative energies of isomers, kcal/mol (gas phase, no zero-point energy; best shapes found; from a machine-learned potential)

isomer,energy
C=C(CC)SC=O,0.0
CC1COCC1=S,2.8 ± 0.5
CC1=CCOCS1,3.6 ± 0.5
C/C=C1/COCS1,5.3 ± 0.5
C=CC(=S)COC,23.5 ± 0.5

isomer,energy
CSC(C)CN,0.0
CNC(C)CS,4.6 ± 0.4
CNCC(C)S,4.8 ± 0.4
CNCCCS,8.0 ± 0.4

isomer,energy
CP(C)C1N=C(O)Cc2sccc21,0.0
CP(C)/C=N\C(=O)Cc1cccs1,19.4 ± 0.9
C=C1SC=C[C@@H]1[C@@H](N=C=O)P(C)C,25.6 ± 0.9

isomer,energy
N[C@@H]1C[C@@H](S)C(=O)[C@H]1O,0.0
N[C@@H]1C[C@@H](S)C(O)=C1O,3.4 ± 0.6
N=CCC(S)/C(O)=C/O,20.9 ± 0.6
NC(/C=C\S)/C(O)=C/O,25.9 ± 0.6